Isomers by computed energy, kJ/mol (gas phase, electronic energies; best shapes found; machine-learned potential, ±3 kJ/mol)

| isomer | energy |
|---|---|
| C[C@H](/C=N/O)C[C@H](N)F | 0 |
| C[C@H]1C[C@@H](F)N[C@H]1NO | 5 |
| C/C(=C\NO)CC(N)F | 68 |

| isomer | energy |
|---|---|
| O=C(O)CC1C=CC=NC1 | 0 |
| O=C(O)CN1C=CC=CC1 | 34 |
| O=C1CN2CC=CC(C2)O1 | 47 |
| C=C/C=C\C=N\CC(=O)O | 82 |
| O=C(O)C[N+]1=CCC=C[CH-]1 | 128 |
| O[C@]12CN3C[C@H](C=C[C@H]31)O2 | 164 |
| O[C@]12CN3C[C@H]1C=C[C@@H]3O2 | 169 |

| isomer | energy |
|---|---|
| CC1C=C=C(N)O[SiH2]1 | 0 |
| CC([SiH3])C#CC(N)=O | 33 |
| CC=C=C=C(N)O[SiH3] | 57 |
| CC([SiH3])C#CC(=N)O | 79 |
| CC([SiH3])=C=C=C(N)O | 130 |
| NC(O)=C=C1CC1[SiH3] | 202 |

| isomer | energy |
|---|---|
| CC1CC/C(=N\N)C1=C=O | 0 |
| CC1CCC2=C1C(=O)N2N | 101 |
| CC1=C2[C@]3(CC1)N(N)[C@]23O | 389 |